Calculated reactions, lowest barriers found (gas phase, no zero-point energy; closed-shell steps only; from a machine-learned potential)

Reactions of CCC1C=CCON1

| product | reaction energy (kcal/mol) | barrier (kcal/mol) |
|---|---|---|
| C=CCC(CC)N=O | +13 ± 1 | 51 ± 1 |
| CCC(=N)/C=C\CO | -31 ± 1 | 61 ± 2 |
| CCC(N)/C=C\C=O | -32 ± 1 | 61 ± 2 |
| CCNC1C=CCO1 | -26 ± 1 | 78 ± 1 |